Loss of ammonia: 10 computed examples (electronic energies, gas phase; products apart; closed-shell steps only; ±0.6 kcal/mol)

reaction energy, barrier in kcal/mol
C=C1COPC1(N)O>>C=C1COPC1=O.N  +6.0  37.9
NC/C(SN)=C(\F)CCl>>N.NCC(=S)/C(F)=C\Cl  +12.8  45.9
NC/C(SN)=C(\F)CCl>>N.NCC(=S)/C(F)=C/Cl  +7.4  48.4
CN[C@H](O)[C@@](C)(N)O>>CNC(O)C(C)=O.N  +10.8  37.1
CCC(C)/C=C\CN>>C=C/C=C(\C)CC.N  +8.2  56.1
C[C@](N)(C(F)=S)[C@@H]1CO1>>C=C(C(F)=S)C1CO1.N  +17.5  73.6
CC(C)(S)NCN>>C=NC(C)(C)S.N  +13.7  53.3
CCC(N)(CO)C[SiH3]>>CC/C(=C/[SiH3])CO.N  +15.6  60.6
COCNC=C=CON>>COCNC=C=C=O.N  -47.6  72.7
C=C[C@](CC)(N=O)[C@H](C)N>>C=CC(C=C)(CC)N=O.N  +17.5  76.5